Loss of ketene, calculated barrier and reaction energy (gas phase, no zero-point energy; products apart; closed-shell steps only; machine-learned potential)

barrier, reaction energy in kJ/mol
CC(=O)NN1C(=O)CC(=O)NC1=O → C=C=O.NN1C(=O)CC(=O)NC1=O: 315 ± 4, 154 ± 4
C=C(O)[C@H](C)C(=C)[C@H](C)N → C/C=C(\C)C(C)N.C=C=O: 183 ± 3, 76 ± 3
C=C(O)CC1(C)CNC1 → C=C=O.CC1(C)CNC1: 380 ± 3, 70 ± 3
CC(=O)N1C(=O)CC(=O)NC1=O → C=C=O.O=C1CC(=O)NC(O)=N1: 186 ± 4, 169 ± 4
C=C1OCCC1C=O → C1=COCC1.C=C=O: 322 ± 1, 109 ± 1
CC(=O)N1C=CCC1 → C1=NCCC1.C=C=O: 339 ± 3, 151 ± 2
CNC(=C=NC(C)=O)CC#N → C=C=O.CNC(C#N)CC#N: 214 ± 3, 20 ± 3
C=C(OC)N(C)N(C)C → C=C=O.CN(C)N(C)C: 284 ± 3, 46 ± 3
C#CO/C=C/NOC → C#CNOC.C=C=O: 199 ± 2, -1 ± 2
CC(=O)N1C(=O)CC(=O)NC1=O → C=C=O.O=C1CC(O)=NC(=O)N1: 178 ± 4, 149 ± 4